Reactions found by calculation (electronic energies, gas phase; products apart; from a machine-learned potential, ±0.6 kcal/mol)

reactant: C[C:1]1(C)[O:2][NH:3]C=C(F)[O:4]1
product: C[C:1](C)=[O:2].FC(C=[NH:3])=[O:4]
bonds: broken C1–O4, O2–N3
barrier: 10.4 kcal/mol
reaction energy: -38.8 kcal/mol